Substituent effects on [R]C1=CC(=O)OC1=O with hydrogen fluoride, calculated (gas phase, no zero-point energy; relative to separate molecules; lowest routes found; ±0.8 kcal/mol)

R = dimethylamino: CN(C)C1=CC(=O)OC1=O.F → CN(C)/C(=C/C(=O)O)C(=O)F

| R | barrier (kcal/mol) | reaction energy (kcal/mol) |
|---|---|---|
| acetyl | 39.5 | -2.1 |
| isopropyl | 39.8 | -0.1 |
| dimethylamino | 39.9 | +0.9 |
| allyl | 40.0 | -0.7 |
| difluoromethyl | 40.9 | -2.1 |
| methylsulfinyl | 41.2 | -3.5 |
| chloromethyl | 41.4 | -0.7 |
| chloro | 42.2 | +0.2 |
| hydroxy | 44.4 | +1.2 |